Loss of hydrogen, calculated (gas phase, electronic energies; relative to the pair in contact; products in contact; closed-shell steps only; machine-learned potential)

(reaction energy, barrier; kcal/mol)
- CC(=O)CCl.[BH4-] → BOC(=C)C.[Cl-].[H][H]: -27 ± 1, 76 ± 2
- OCCCl.[Br-] → O=CCCl.[Br-].[H][H]: 25 ± 1, 55 ± 1
- O=CCCl.[BH4-] → BOC=C.[Cl-].[H][H]: -30 ± 1, 74 ± 2
- COCCCl.[BH4-] → BOCCCl.[CH3-].[H][H]: 33 ± 1, 101 ± 2
- CSC[O-].F → CSC=O.[F-].[H][H]: 28 ± 1, 50 ± 1